Isomers by computed energy, kcal/mol (electronic energies, gas phase; best shapes found; machine-learned potential)

| isomer | energy |
|---|---|
| CS(=O)(=O)C1C=CNC=C1 | 0 |
| CS(=O)(=O)[C@H]1[C@H]2C=NC[C@H]21 | 21 ± 1 |
| CS(=O)(=O)C1=C[CH-][NH+]=CC1 | 25 ± 1 |
| C=S1(=O)OC2CC1C=CN2 | 42 ± 1 |

---

| isomer | energy |
|---|---|
| CC(C)(S)CCBr | 0 |
| CC(C)(CS)CBr | 0 |
| CC(CS)CCBr | 3 ± 1 |

---

| isomer | energy |
|---|---|
| CC(=O)C(O)(CO)NS | 0 |
| C[C@]1(O)SN[C@@]1(O)CO | 11 ± 1 |
| C[C@]1(O)OC[C@@]1(O)NS | 16 ± 1 |
| C[C@]1(O)O[C@@]1(CO)NS | 23 ± 1 |

---

| isomer | energy |
|---|---|
| CC(C)(N)C(N)S | 0 |
| CC(C)(N)C([NH3+])[S-] | 15 ± 1 |
| CC(C)([NH3+])[C-](N)S | 58 ± 1 |

---

| isomer | energy |
|---|---|
| CC(=O)PC=O | 0 |
| CC12OCP1O2 | 10 ± 1 |
| CC1=[O+][P-]CO1 | 19 ± 1 |

---

| isomer | energy |
|---|---|
| C=C(C=N)C(=O)C(=O)N=O | 0 |
| C=CC(=N)C(=O)C(=O)N=O | 2 ± 2 |
| O=C1C(=O)C2(C=CN2)N1O | 3 ± 2 |
| O=NC(=O)/C(O)=C1\CC=N1 | 14 ± 2 |
| O=NC(=O)C(=O)[C@]12C[C@H]1N2 | 39 ± 2 |